Calculated barriers (gas phase, electronic energies; relative to separate molecules; closed-shell steps only)

reaction, barrier (kcal/mol)
CC1=C(C)C(S)=C(C)OC1>>C=C(C)/C(C)=C(/S)C(C)=O  26.1 ± 0.7
CC1=C(C)C(S)=C(C)OC1>>CC1=C(S)[C@@]2(C)O[C@H]2[C@H]1C  75.9 ± 0.7
BCN/C=C/O.C[C@@H]1SS[C@@H]1N>>CC(C=[NH2+])SS[BH2-]CN/C=C/O  11.8 ± 0.8
C=C[C@@]1(O)C=C(C)O[Si@@H]1N>>C=C[C@@]12O[C@@H]1[C@@H](C)O[Si@@H]2N  76.3 ± 0.7
CC(=N)C1(O)CC1>>CC1(N)CCC1=O  25.7 ± 0.5
CC(=N)C1(O)CC1>>CC1=C(O)CCN1  54.7 ± 2.1
CC(=N)C1(O)CC1>>C/C=C(/O)C(C)=N  59.0 ± 0.7
CC(=N)C1(O)CC1>>CC(=N)C1=CC1.O  78.2 ± 0.5
CC(=N)C1(O)CC1>>CCC(=O)C(C)=N  80.3 ± 0.5